[1,6] hydrogen shift, calculated (gas phase, electronic energies; closed-shell steps only; machine-learned potential)

barrier, reaction energy in kcal/mol
C#CN=C=C1CSCN1 | C=C=N[C]C1=NCSC1 | 45.6 ± 0.7 | 0.9 ± 0.6
N=C(C([SiH3])=C=CN)C(O)Br | [NH-]C=C=C([SiH3])C(=[NH2+])C(O)Br | 61.3 ± 0.8 | 36.9 ± 2.1
C=C1C(N=O)=C(NP)C1Br | C=C1/C(=N\O)[C-]([NH+]=P)C1Br | 53.0 ± 0.7 | -0.2 ± 0.7
CC/C(=N/C(C)=N)N(C)C | C=[N+](C)[C-](CC)/N=C(/C)N | 27.8 ± 0.7 | 26.9 ± 0.7